Isomers by computed energy, kJ/mol (gas phase, no zero-point energy; best shapes found; machine-learned potential, ±2 kJ/mol)

isomer,energy
O=C(Cl)Cc1ccncc1,0
O=CC(Cl)c1ccncc1,56
O=C(Cl)/C=C1/C=CN=CC1,99

isomer,energy
CCNC(=S)CCF,0
CC/N=C(\S)CCF,54
CC/N=C(/S)CCF,65
CC[NH2+]/C([S-])=C\CF,141

isomer,energy
COCNC(=N)C(N)=O,0
COC/N=C(/N)C(N)=O,3
COC/N=C(/N)C(=N)O,69
COCN1C(=N)C1(N)O,233

isomer,energy
CBCC(C)N(C)C,0
C[BH2-]CC(C)=[N+](C)C,49
BC(C)(CC)N(C)C,69

isomer,energy
CC1CCC=C1F,0
C=C(C)/C(F)=C/C,41
C=CC(F)=C(C)C,46
C=C[C@]1(F)C[C@@H]1C,102
C=C=C(F)C(C)C,127

isomer,energy
O=C(Cl)CCO,0
OC/C=C(\O)Cl,80
OC1(Cl)CCO1,81

isomer,energy
O=C1CCC(Cl)C1,0
OC1(Cl)C=CCC1,47
OC1(Cl)CC=CC1,51
C/C=C\CC(=O)Cl,52
C=CCCC(=O)Cl,55
ClC1=CCCCO1,80
CC1CC=C(Cl)O1,86
C=CC/C=C(/O)Cl,137
C=CCOC(=C)Cl,179

isomer,energy
C=C1CC(Br)C1=N,0
C=C1CC=[NH+][C-]1Br,66
C=C1C[C@H]2N[C@@]12Br,90

isomer,energy
C=C(C=O)CC(C)N=O,0
C/C(CC1=COC1)=N/O,36
CC(CC1=COC1)N=O,113

isomer,energy
CNC1(C)CCOS1,0
C/N=C(\C)CCOS,51
CN/C(C)=C/COS,58